Calculated reaction energies (gas phase, no zero-point energy; reactants and products apart; ±0.6 kcal/mol)

C[NH2:3].NC(=O)C[C:1](N)=[O:2] → C[NH:3][C:1](N)(CC(N)=O)[OH:2] (addition): broken N3–H4; formed C1–N3, O2–H4; ΔE +2 kcal/mol

C[NH2:3].NC(=O)C[C:1](=O)[NH2:2] → C[NH:3][C:1](=O)CC(N)=O.[NH3:2] (exchange): broken C1–N2, N3–H4; formed C1–N3, N2–H4; ΔE -6 kcal/mol

N=C[C@H](OC=O)[C@@H:1]([NH2:2])[Cl:3] → N=CC(OC=O)[CH:1]=[NH:2].[ClH:3] (loss of hydrogen chloride): broken C1–Cl3, N2–H4; formed Cl3–H4; ΔE +20 kcal/mol

N=C[C@H:1](OC=O)[C@@H:2](N)[Cl:3] → N=C/[C:1](OC=O)=[CH:2]/N.[ClH:3] (loss of hydrogen chloride): broken C1–H4, C2–Cl3; formed Cl3–H4; ΔE +13 kcal/mol

N=C[C@@H]([C@H](Cl)[NH2:3])[O:1][CH:2]=O → N=C[C@@H]([C@H](Cl)[NH:3][CH:2]=O)[OH:1] (rearrangement): broken O1–C2, N3–H4; formed O1–H4, C2–N3; ΔE -4 kcal/mol

N=C[C@@H]([C@@H](N)Cl)[O:1][CH:2]=O → N=C[C@@H]([C@@H](N)Cl)[OH:1].[O+]#[C-:2] (loss of carbon monoxide): broken O1–C2, C2–H3; formed O1–H3; ΔE +8 kcal/mol

N[C@@H](Cl)[C@H:2](C=[NH:1])[O:3]C=[O:4] → NC(Cl)/[CH:2]=C/[NH:1][O:4]C=[O:3] ([3,3] sigmatropic shift): broken C2–O3; formed N1–O4; ΔE +38 kcal/mol

CC1=C(C#N)[CH:1](C)[CH2:2]1 → CC(/C(C#N)=[CH:1]/C)=[CH2:2] (ring opening): broken C1–C2; ΔE -7 kcal/mol

CC1CC([CH3:1])=C1C#[N:2] → CC1CC(=[CH2:1])C1=C=[NH:2] ([1,5] hydrogen shift): broken C1–H3; formed N2–H3; ΔE +29 kcal/mol

CC1=[C:1](C#N)[CH:2]([CH3:3])C1 → C/C(C[CH:2]=[CH2:3])=[CH:1]\C#N (rearrangement): broken C1–C2, C3–H4; formed C1–H4; ΔE -3 kcal/mol

CC1=[C:1](C#[N:2])[CH:3]([CH3:4])C1 → CC(C[CH:3]=[CH2:4])=[C:1]=C=[NH:2] (rearrangement): broken C1–C3, C4–H5; formed N2–H5; ΔE +37 kcal/mol